Calculated barriers (gas phase, no zero-point energy; from a machine-learned potential, ±3 kJ/mol)

From COCC(=O)C(C)(O)SC
→ C=S.COC/C(O)=C(/C)O: barrier 169 kJ/mol
→ C=S.COC/C(O)=C(\C)O: barrier 186 kJ/mol
→ CO/C=C(/O)C(C)(O)SC: barrier 291 kJ/mol  ([1,3] hydrogen shift)
→ C=C(SC)C(=O)COC.O: barrier 291 kJ/mol  (loss of water)
→ C.COCC(=O)C(=O)SC: barrier 373 kJ/mol  (loss of methane)

From CC1=C(Cl)[C@H]1[C@H]1NCC1=O
→ CC1=CC1(Cl)OC1=CNC1: barrier 206 kJ/mol  ([3,3] sigmatropic shift)
→ C=C1[C@@H]2[C@H]3NC[C@@]3(O)[C@]12Cl: barrier 217 kJ/mol
→ C=C=O.CC1=C(Cl)C1C=N: barrier 222 kJ/mol  (retro-[2+2] cycloaddition)